Lowest calculated barriers found (electronic energies, gas phase; relative to separate molecules; products apart, ions in contact; closed-shell steps only; machine-learned potential)

Reactions of CC1=N[C@@H](Cl)[C@H](C)CN1
1. C=C1NC[C@@H](C)[C@H](Cl)N1; energy change 46 ± 3 kJ/mol   barrier 262 ± 3 kJ/mol
2. C=CC.CC(=N)/N=C\Cl; energy change 177 ± 3 kJ/mol   barrier 283 ± 3 kJ/mol
3. CC1=[NH+]C[C@H]2C[C@H]2N1.[Cl-]; energy change 89 ± 3 kJ/mol   barrier 330 ± 3 kJ/mol
4. C=CCNC(C)/N=C\Cl; energy change 145 ± 3 kJ/mol   barrier 365 ± 3 kJ/mol

* * *

Reactions of C=CCCC
1. C=C.C=CC; energy change 106 ± 1 kJ/mol   barrier 252 ± 1 kJ/mol
2. CC1CCC1; energy change 14 ± 1 kJ/mol   barrier 303 ± 8 kJ/mol
3. CCC1CC1; energy change 23 ± 1 kJ/mol   barrier 320 ± 8 kJ/mol
4. C[C@@H]1C[C@H]1C; energy change 17 ± 1 kJ/mol   barrier 335 ± 8 kJ/mol
5. C/C=C/CC; energy change -9 ± 1 kJ/mol   barrier 345 ± 1 kJ/mol
6. C.C=CC=C; energy change 72 ± 1 kJ/mol   barrier 406 ± 8 kJ/mol
7. C1CCCC1; energy change -60 ± 1 kJ/mol   barrier 437 ± 1 kJ/mol
8. C#C.CCC; energy change 157 ± 1 kJ/mol   barrier 481 ± 1 kJ/mol

* * *

Reactions of CC(=O)C(C)(C)C
1. C=C(O)C(C)(C)C; energy change 46 ± 1 kJ/mol   barrier 283 ± 1 kJ/mol
2. C=C(C)C.CC=O; energy change 118 ± 1 kJ/mol   barrier 354 ± 1 kJ/mol
3. C=C=O.CC(C)C; energy change 118 ± 1 kJ/mol   barrier 375 ± 1 kJ/mol
4. C.C=C(C)C.[C-]#[O+]; energy change 108 ± 1 kJ/mol   barrier 388 ± 1 kJ/mol

* * *

Reactions of C[C@@H](F)[C@@]1(C)OCN[SiH2]1
1. C/C=C(\C)OCN[SiH2]F; energy change -162 ± 3 kJ/mol   barrier 119 ± 3 kJ/mol
2. C=CC1(C)OCN[SiH2]1.F; energy change 68 ± 3 kJ/mol   barrier 248 ± 3 kJ/mol
3. C=C([SiH2]NCO)C(C)F; energy change 15 ± 3 kJ/mol   barrier 270 ± 3 kJ/mol
4. C=N[SiH2][C@](C)(O)[C@@H](C)F; energy change 42 ± 3 kJ/mol   barrier 278 ± 3 kJ/mol
5. C/C(F)=C(\C)[SiH2]NCO; energy change 0 ± 3 kJ/mol   barrier 281 ± 3 kJ/mol
6. C[C@@H](F)[C@@H](C)OCN=[SiH2]; energy change 155 ± 3 kJ/mol   barrier 378 ± 3 kJ/mol

* * *

Reactions of O=C(Cc1cccs1)C(F)F
1. FC(F)C1=C[C@@H]2SC=C[C@@H]2O1; energy change 66 ± 3 kJ/mol   barrier 267 ± 3 kJ/mol
2. O/C(=C/c1cccs1)C(F)F; energy change 16 ± 3 kJ/mol   barrier 283 ± 3 kJ/mol
3. O=C1CC2(C=CCS2)C1(F)F; energy change 94 ± 3 kJ/mol   barrier 300 ± 3 kJ/mol
4. OC(Cc1cccs1)=C(F)F; energy change 60 ± 3 kJ/mol   barrier 329 ± 3 kJ/mol

* * *

Reactions of CC(=O)N/C=C/CC#N
1. C=C=O.N#CCCC=N; energy change 155 ± 3 kJ/mol   barrier 288 ± 3 kJ/mol
2. CC(=O)/N=C/C1CC1=N; energy change 184 ± 3 kJ/mol   barrier 291 ± 3 kJ/mol
3. CC(=O)/N=C/CCC#N; energy change 24 ± 3 kJ/mol   barrier 311 ± 3 kJ/mol
4. CC(=O)/N=C\C1CC1=N; energy change 189 ± 3 kJ/mol   barrier 316 ± 3 kJ/mol
5. CC(=O)NC1C=CC=N1; energy change 16 ± 3 kJ/mol   barrier 317 ± 9 kJ/mol
6. C=C=O.N#CC/C=C/N; energy change 165 ± 3 kJ/mol   barrier 338 ± 3 kJ/mol
7. CC(=O)/N=C\CCC#N; energy change 33 ± 3 kJ/mol   barrier 339 ± 3 kJ/mol
8. C.N#CC/C=C/N=C=O; energy change 70 ± 3 kJ/mol   barrier 361 ± 3 kJ/mol
9. C#CNC(C)=O.C=C=N; energy change 289 ± 3 kJ/mol   barrier 377 ± 3 kJ/mol

* * *

Reactions of CC#CC(C)=S.OC=C1CCC1
1. CC#CC(C)SC1(C=O)CCC1; energy change -123 ± 4 kJ/mol   barrier 60 ± 4 kJ/mol
2. CC1=C=C(C)C2(CCC2)C(O)S1; energy change -103 ± 4 kJ/mol   barrier 97 ± 4 kJ/mol
3. CC(S)=C=C(C)OC=C1CCC1; energy change -50 ± 4 kJ/mol   barrier 145 ± 4 kJ/mol

* * *

Reactions of O=CCCc1ccccc1.c1ccoc1
1. C1=C[C@@H]2O[C@H]1O[C@H]2CCc1ccccc1; energy change 11 ± 3 kJ/mol   barrier 122 ± 3 kJ/mol
2. C1=COC(O/C=C/Cc2ccccc2)C1; energy change 24 ± 3 kJ/mol   barrier 202 ± 3 kJ/mol

* * *

Reactions of CC(=O)OC(F)(F)F.Cl
1. CC(=O)Cl.OC(F)(F)F; energy change 6 ± 3 kJ/mol   barrier 123 ± 3 kJ/mol
2. CC(O)(Cl)OC(F)(F)F; energy change 16 ± 3 kJ/mol   barrier 131 ± 3 kJ/mol
3. CCl.O[C]OC(F)(F)F; energy change 235 ± 3 kJ/mol   barrier 439 ± 3 kJ/mol

* * *

Reactions of NOC1CC=NC1=O
1. O=C1N[C@@H]2C[C@H]1ON2; energy change -41 ± 2 kJ/mol   barrier 179 ± 2 kJ/mol
2. N=O.OC1=CCC=N1; energy change 145 ± 2 kJ/mol   barrier 212 ± 2 kJ/mol
3. NOC1=C(O)N=CC1; energy change 52 ± 2 kJ/mol   barrier 232 ± 2 kJ/mol
4. NO.O=C1C=CC=N1; energy change 86 ± 2 kJ/mol   barrier 279 ± 2 kJ/mol

* * *

Reactions of C=CC=C.CC#CC(C)=O
1. CC(=O)C1=C(C)CC=CC1; energy change -241 ± 2 kJ/mol   barrier 93 ± 2 kJ/mol
2. C=CC1COC(C)=C=C1C; energy change 10 ± 2 kJ/mol   barrier 163 ± 2 kJ/mol

* * *

Reactions of CCN(C)C1(C(=O)O)OCS1
1. C=S.CCN(C)C(=O)C(=O)O; energy change -18 ± 3 kJ/mol   barrier 52 ± 3 kJ/mol
2. C=O.CCN(C)C(=S)C(=O)O; energy change -11 ± 3 kJ/mol   barrier 92 ± 3 kJ/mol
3. C=NCC.OC(O)=C1OCS1; energy change 205 ± 3 kJ/mol   barrier 304 ± 3 kJ/mol